[3,3] sigmatropic shift: 12 computed examples (gas phase, no zero-point energy; closed-shell steps only)

barrier, reaction energy in kJ/mol
C/C(=C/N)ON(C)C#N | CN=C=NC(N)C(C)=O | 27 ± 3 | -193 ± 3
C=CCO/C(F)=C(\C)S | C=CCC(C)(S)C(=O)F | 76 ± 3 | -133 ± 3
C=C=NCC(=C)CF | C=C(CF)CCC#N | 92 ± 2 | -132 ± 2
C=NC#CCSC=N | C=C=C(N=C)NC=S | 120 ± 2 | -48 ± 2
C=C=C(CC)CC=C | C=CCCC#CCC | 146 ± 1 | -3 ± 1
C=C=CC(CO)N=O | C#CCO/N=C/CO | 148 ± 2 | -12 ± 2
C=C(C)[C@H](C)[C@H](C)C(=C)CO | C/C=C(\C)CC/C(=C\C)CO | 150 ± 2 | -13 ± 2
C=CN(O)C(C)(O)C(=O)CF | C/C(O)=C(/CF)OC/C=N/O | 175 ± 3 | 37 ± 3
C=CO[C@H]1O[C@H](N)C1=O | NC1OC=C1OCC=O | 184 ± 3 | 72 ± 3
C=CP(C(=C=O)OC)C(C)C | COC#COC/C=P/C(C)C | 222 ± 3 | 203 ± 3
C/C=C(\S)C(=S)C(C)C#N | CC=C=NC(C)C(S)=C=S | 239 ± 3 | 144 ± 3
C=C1CC2CN1CNC2=S | C=C1CSC2=CCN1CN2 | 293 ± 9 | 186 ± 3